Computed reactant, transition state and product (gas phase, electronic energies; from a machine-learned potential, ±0.6 kcal/mol)

C1=N[C@@H]2O[C@H]2CC1 → O=CC1CCC=N1

Reactant (Å):
C -1.04 0.40 0.99
N -0.99 -0.84 1.34
C -0.18 -1.44 0.29
O 1.02 -2.21 0.25
C 1.06 -0.76 0.12
C 0.85 0.29 -0.94
C -0.31 1.09 -0.20
H -1.66 1.06 1.58
H -0.79 -1.65 -0.58
H 1.47 -0.34 1.04
H 0.49 -0.13 -1.87
H 1.70 0.94 -1.14
H -1.09 1.36 -0.93
H 0.06 2.03 0.19

Transition state (Å), 17.6 kcal/mol above it:
C -1.12 0.52 0.90
N -1.22 -0.74 1.15
C -0.38 -1.43 0.30
O 1.59 -2.07 -0.14
C 0.94 -0.87 0.04
C 0.74 0.28 -0.93
C -0.22 1.20 -0.13
H -1.75 1.19 1.48
H -0.70 -2.35 -0.16
H 1.29 -0.41 0.99
H 0.28 -0.07 -1.85
H 1.66 0.82 -1.18
H -0.87 1.78 -0.79
H 0.34 1.94 0.44

Product (Å), at -65.0 kcal/mol:
C -1.11 0.73 0.89
N -0.89 -0.51 1.08
C 0.00 -1.01 0.03
O 2.07 -2.21 0.15
C 1.32 -1.41 0.65
C 0.19 0.15 -1.00
C -0.46 1.36 -0.31
H -1.72 1.28 1.59
H -0.43 -1.89 -0.44
H 1.58 -0.89 1.58
H -0.31 -0.09 -1.93
H 1.24 0.32 -1.23
H -1.19 1.87 -0.94
H 0.27 2.11 0.01

Bond lengths, start to saddle to product (Å; atoms in order): C3–O4 1.43, 2.12, 2.40; C5–C6 1.50, 1.52, 2.53; C3–C6 2.36, 2.39, 1.55


C[N+]1=C([BH2-]Br)C1(C)C → CN1C(BBr)C1(C)C ([1,2] hydrogen shift)

Reactant (Å):
B -0.09 -1.36 2.06
C -0.08 -0.50 0.76
Br -2.01 -2.02 2.32
N -0.78 -0.06 -0.20
C -2.10 -0.04 -0.78
C 0.63 0.35 -0.27
C 0.95 1.78 0.04
C 1.47 -0.32 -1.33
H 0.25 -0.66 2.97
H 0.66 -2.29 1.90
H -2.06 -0.48 -1.78
H -2.45 0.99 -0.85
H -2.76 -0.62 -0.14
H 1.98 1.86 0.38
H 0.30 2.17 0.83
H 0.84 2.41 -0.85
H 1.17 -1.36 -1.47
H 2.52 -0.30 -1.02
H 1.39 0.21 -2.28

Transition state (Å), 8.9 kcal/mol above it:
B -0.22 -1.17 2.09
C -0.14 -0.54 0.74
Br -1.98 -1.92 2.61
N -0.72 -0.43 -0.45
C -2.04 0.09 -0.75
C 0.61 0.20 -0.30
C 0.69 1.70 -0.11
C 1.71 -0.42 -1.11
H 0.56 -0.90 2.94
H 0.37 -1.96 1.24
H -2.24 -0.04 -1.81
H -2.12 1.14 -0.50
H -2.76 -0.48 -0.17
H 1.64 1.96 0.35
H -0.11 2.06 0.53
H 0.63 2.21 -1.07
H 1.54 -1.49 -1.21
H 2.67 -0.26 -0.62
H 1.75 0.02 -2.10

Product (Å), at -14.7 kcal/mol:
B -0.19 -0.81 2.10
C 0.26 -1.02 0.65
Br -1.73 0.13 2.74
N -0.47 -0.86 -0.63
C -1.88 -0.50 -0.64
C 0.54 0.12 -0.34
C 0.18 1.55 -0.02
C 1.80 -0.03 -1.15
H 0.47 -1.27 2.97
H 0.99 -1.82 0.57
H -2.14 -0.23 -1.66
H -2.16 0.31 0.03
H -2.46 -1.38 -0.36
H 1.03 2.05 0.43
H -0.67 1.64 0.65
H -0.06 2.07 -0.95
H 1.94 -1.07 -1.43
H 2.66 0.32 -0.59
H 1.72 0.57 -2.06

Changing bonds at start, saddle and product (Å; atoms numbered as listed): B1–H10 1.20, 1.30, 2.18; C2–H10 2.25, 1.59, 1.09


CON[C@@]1(C=O)O[Si@H]1O → CO[SiH](O)OC(=N)C=O

Reactant (Å):
C -0.79 2.00 -1.17
O -0.73 0.59 -0.98
N 0.64 0.26 -0.72
C 0.73 -0.67 0.35
C 1.94 -1.52 0.25
O 2.45 -1.81 -0.81
O 0.57 -0.04 1.70
Si -0.66 -1.10 1.48
O -2.17 -0.61 1.18
H -0.23 2.30 -2.05
H -0.41 2.52 -0.29
H -1.85 2.23 -1.32
H 0.98 -0.22 -1.55
H 2.33 -1.89 1.21
H -0.71 -2.24 2.38
H -2.20 -0.01 0.43

Transition state (Å), 10.4 kcal/mol above it:
C 0.36 -1.08 1.90
O -0.41 -0.42 0.89
N 0.06 0.98 0.72
C -0.07 1.07 -0.70
C -0.58 2.31 -1.25
O -1.23 3.10 -0.59
O 1.03 0.38 -1.40
Si -0.16 -0.75 -1.20
O 0.43 -2.24 -0.93
H 1.42 -0.97 1.70
H 0.12 -0.66 2.87
H 0.06 -2.13 1.87
H -0.70 1.54 1.10
H -0.36 2.47 -2.32
H -1.20 -1.04 -2.18
H 1.27 -2.31 -0.48

Product (Å), at -99.3 kcal/mol:
C -0.79 -1.59 1.68
O -1.09 -1.70 0.29
N 1.02 1.13 0.38
C 0.23 1.32 -0.59
C -0.18 2.69 -1.08
O 0.22 3.69 -0.56
O -0.33 0.34 -1.30
Si -0.11 -1.29 -0.92
O 1.46 -1.54 -0.60
H 0.28 -1.64 1.85
H -1.18 -0.65 2.07
H -1.28 -2.42 2.19
H 1.31 2.03 0.75
H -0.86 2.70 -1.95
H -0.52 -2.00 -2.11
H 1.84 -0.82 -0.08

Changing bonds at start, saddle and product (Å; atoms numbered as listed): O2–N3 1.44, 1.49, 3.53; C4–Si8 1.83, 1.88, 2.65; O2–Si8 2.98, 2.13, 1.61